Easiest reactions found, calculated (electronic energies, gas phase; products apart; ±2 kJ/mol)

{
  "reactant": "CC1C=C=C(CN)CC1",
  "reactions_kj_mol": [
    {
      "product": "C[C@@H]1C=C[C@@]2(CC1)CN2",
      "reaction_energy": -128,
      "barrier": 147
    },
    {
      "product": "C#CC(CN)CCC=C",
      "reaction_energy": -11,
      "barrier": 210
    }
  ]
}
{
  "reactant": "C=C(C)OC1(C)C(C)=C1C",
  "reactions_kj_mol": [
    {
      "product": "CC(=O)CC1(C)C(C)=C1C",
      "reaction_energy": -58,
      "barrier": 119,
      "type": "[3,3] sigmatropic shift"
    },
    {
      "product": "C=C(C)O.C=C1C(C)=C1C",
      "reaction_energy": 95,
      "barrier": 171
    },
    {
      "product": "C=C1[C@@]2(C)OC(C)(C)[C@@]12C",
      "reaction_energy": -6,
      "barrier": 234
    },
    {
      "product": "C.C=C(C)OC1=C(C)C1=C",
      "reaction_energy": 133,
      "barrier": 409,
      "type": "loss of methane"
    }
  ]
}
{
  "reactant": "COCC(C)(Cl)CO",
  "reactions_kj_mol": [
    {
      "product": "C=C(CO)COC.Cl",
      "reaction_energy": 98,
      "barrier": 208,
      "type": "loss of hydrogen chloride"
    },
    {
      "product": "COCC(C)(O)CCl",
      "reaction_energy": -9,
      "barrier": 229
    },
    {
      "product": "COC/C(C)=C\\O.Cl",
      "reaction_energy": 69,
      "barrier": 232,
      "type": "loss of hydrogen chloride"
    },
    {
      "product": "COCC(C)C=O.Cl",
      "reaction_energy": 50,
      "barrier": 235,
      "type": "loss of hydrogen chloride"
    },
    {
      "product": "CO/C=C(/C)CO.Cl",
      "reaction_energy": 86,
      "barrier": 244,
      "type": "loss of hydrogen chloride"
    },
    {
      "product": "COCC(CO)CCl",
      "reaction_energy": 24,
      "barrier": 331
    }
  ]
}